[R]CN=C=N with furan (addition): calculated barriers against R (gas phase, no zero-point energy; relative to separate molecules; lowest routes found; from a machine-learned potential, ±0.7 kcal/mol)

R = dihydroxyboryl: N=C=NCB(O)O.c1ccoc1 → N=C(/N=C/B(O)O)C1CC=CO1

R,barrier / kcal/mol,reaction energy / kcal/mol
dihydroxyboryl,40.2,-4.7
methoxy,42.2,-19.0
amino,42.2,-19.6
H,43.3,-3.9
mercapto,43.8,-11.2
vinyl,41.3,-12.3